Calculated start, saddle point and product (gas phase, electronic energies; from a machine-learned potential, ±0.013 eV)

C=C1CC1C#CC → C=CC(=C)C#CC

Reactant (Å):
C 2.404 -1.141 0.726
C 1.273 -1.263 0.057
C 0.571 -1.561 -1.186
C -0.194 -1.119 0.084
C -0.791 0.191 0.130
C -1.288 1.291 0.165
C -1.881 2.623 0.211
H 2.406 -0.814 1.756
H 3.353 -1.359 0.258
H 0.625 -0.841 -1.990
H 0.449 -2.592 -1.487
H -0.748 -1.904 0.581
H -2.633 2.741 -0.568
H -1.119 3.387 0.066
H -2.358 2.800 1.173

Transition state (Å), 3.19 eV above it:
C 2.490 -1.121 0.647
C 1.249 -1.309 0.035
C 0.668 -1.553 -1.329
C -0.034 -0.746 -0.295
C -0.796 0.384 -0.075
C -1.482 1.361 0.156
C -2.293 2.541 0.429
H 2.574 -0.504 1.531
H 3.304 -1.788 0.407
H 1.131 -0.967 -2.117
H 0.311 -2.529 -1.628
H 0.468 -1.883 0.699
H -3.113 2.620 -0.282
H -1.695 3.449 0.367
H -2.717 2.484 1.430

Product (Å), at -0.98 eV:
C 1.248 -1.206 1.570
C 0.862 -1.726 0.402
C -0.234 -1.595 -1.780
C 0.096 -1.004 -0.618
C -0.292 0.348 -0.345
C -0.603 1.487 -0.085
C -0.979 2.864 0.212
H 1.003 -0.185 1.830
H 1.814 -1.791 2.280
H -0.796 -1.071 -2.537
H 0.067 -2.616 -1.976
H 1.116 -2.750 0.154
H -1.770 3.200 -0.456
H -0.127 3.530 0.089
H -1.337 2.954 1.236

Bond lengths, start to saddle to product (Å; atoms in order): C2-C3 1.46, 1.50, 2.45; C4-H12 1.08, 1.59, 2.16; C2-H12 2.18, 1.17, 1.08